Calculated reactions (electronic energies, gas phase; closed-shell steps only)

Reactions of C#CCC1OCO1
→ C#CCC=O.C=O: activation energy 39.7 ± 0.3 kcal/mol


Reactions of CB(C)C(C)CN
→ C/C=C/N.CBC: activation energy 25.9 ± 0.5 kcal/mol
→ C=CCN.CBC: activation energy 36.1 ± 0.5 kcal/mol
→ C=C(C)B(C)C.N: activation energy 51.2 ± 0.5 kcal/mol
→ C=[B-](C)[NH2+]CCC: activation energy 67.0 ± 0.5 kcal/mol
→ CB(C)C(C)C=N.[H][H]: activation energy 102.9 ± 0.5 kcal/mol


Reactions of C=C(N)/C(Br)=C/C
→ CC1CC(N)=C1Br: activation energy 38.5 ± 0.5 kcal/mol
→ C/C=C(\Br)C(C)=N: activation energy 61.1 ± 0.5 kcal/mol
→ CC=C=C(N)CBr: activation energy 66.8 ± 0.9 kcal/mol
→ CCC1(Br)CC1=N: activation energy 69.3 ± 2.1 kcal/mol
→ C=C/C(Br)=C(\C)N: activation energy 70.3 ± 0.5 kcal/mol
→ C=C=C(Br)C=C.N: activation energy 79.6 ± 0.5 kcal/mol
→ C=C(N)/C=C(/C)Br: activation energy 80.8 ± 0.6 kcal/mol


Reactions of CC1(/N=C/CF)C=CNC1
→ CC1=CCNC1.N#CCF: activation energy 47.4 ± 0.8 kcal/mol
→ C=N/C=C\C(C)=N/CCF: activation energy 56.4 ± 0.7 kcal/mol
→ C[C@@]12CN=C[C@@H]1[C@H](CF)N2: activation energy 57.7 ± 0.7 kcal/mol
→ C[C@@]12CNC[C@@H]1N2/C=C/F: activation energy 59.6 ± 0.7 kcal/mol
→ CC1(N/C=C/F)C=CNC1: activation energy 65.9 ± 0.7 kcal/mol
→ C=[NH+][CH-]/C=C(C)/N=C/CF: activation energy 76.2 ± 2.1 kcal/mol
→ C.FC/C=N/C1=CC=NC1: activation energy 78.8 ± 0.7 kcal/mol
→ C#CC(C)(CN)/N=C/CF: activation energy 111.1 ± 0.7 kcal/mol


Reactions of C#CC(C)(C(C)C)N(N)CO
→ C#CC(C)(NN)C(C)C.C=O: activation energy 41.5 ± 0.8 kcal/mol
→ CC(C)C1(C)C=COCN1N: activation energy 82.0 ± 0.8 kcal/mol


Reactions of C/C=C(/C(C)=N/C)C(C)[SiH3]
→ C=C/C(CC)=C(/C)N(C)[SiH3]: activation energy 76.9 ± 2.1 kcal/mol
→ CCC(/C(C)=N/C)=C(/C)[SiH3]: activation energy 81.2 ± 0.7 kcal/mol
→ C.C=CC(=C\[SiH3])/C(C)=N/C: activation energy 86.8 ± 0.7 kcal/mol


Reactions of C#C/C(=C\COC)SCO
→ C#CC(=S)CCOC.C=O: activation energy 37.9 ± 0.7 kcal/mol


Reactions of CC(CF)=C(N)N
→ C=C(C)C(=N)N.F: activation energy 19.1 ± 0.5 kcal/mol
→ C/C(CF)=C(\[NH-])[NH3+]: activation energy 52.2 ± 0.5 kcal/mol
→ C=C(CF)C(=N)N.[H][H]: activation energy 62.5 ± 0.5 kcal/mol